Isomers by computed energy, kJ/mol (gas phase, no zero-point energy; best shapes found; from a machine-learned potential)

C=C1C[C@@H](O)OC[C@@H]1CO < C=C1[C@@H](CO)CO[C@@H]1CO < C=C(/C=C\O)C(CO)CO < OCC(CO)C1=CC(O)C1
0, 38 ± 2, 52 ± 2, 107 ± 2

OCC1=CC=CNC1F < OCC1=CCCN=C1F < OCC1=C(F)NCC=C1 < C=C/C=C(/CO)C(=N)F < OCC1C=C[CH-][NH+]=C1F
0, 15 ± 3, 50 ± 3, 57 ± 3, 157 ± 3

C=NNCC(C)=O < CC1CN=NCO1 < C/C=C/N=N\CO
0, 24 ± 2, 80 ± 2

CCC[SiH]1OCC(=S)O1 < CC[SiH](C)OC(=S)C=O < S[C@@]12CC[Si@@H](COC1)O2 < CC[SiH]1COCC(=S)O1 < CC[SiH]1COC(=S)CO1 < C=C(S)O[SiH](C=O)CC < CC[Si](=O)COCC=S < CC[Si-]1COCC(=[SH+])O1
0, 119 ± 3, 159 ± 3, 163 ± 3, 165 ± 3, 217 ± 3, 287 ± 3, 388 ± 9